Loss of methanol, calculated (electronic energies, gas phase; products apart; closed-shell steps only)

barrier, reaction energy in kJ/mol
- COC(C)(S)/C=C/CO → CC(=S)/C=C/CO.CO: 153 ± 3, 41 ± 3
- COC(S)=C=C(Br)Br → CO.S=C=C=C(Br)Br: 167 ± 2, 59 ± 2
- COC1NOCN1C → CN1C=NOC1.CO: 192 ± 2, 27 ± 2
- CO[C@H](O)C1=C([C@@H](C)Cl)C1 → CC(Cl)C1=C(C=O)C1.CO: 193 ± 3, 53 ± 3
- CO/C(O)=C(\Br)OC → CO.COC(Br)=C=O: 198 ± 2, 124 ± 2
- CON1CC[C@H]2C[Si@H]21 → C1=N[Si@@H]2C[C@@H]2C1.CO: 220 ± 3, -98 ± 2
- CCSOC → CC=S.CO: 236 ± 1, 27 ± 2
- C=NCC(C)(C)C(CC)OC → C=NCC(C)(C)/C=C/C.CO: 284 ± 3, 61 ± 3
- C/N=C(\COC)CC1(C)C=C1 → C=NC(=C)CC1(C)C=C1.CO: 293 ± 3, 56 ± 3
- CO[C@H]1SCC[C@@H]1F → CO.FC1=CSCC1: 316 ± 2, 89 ± 2
- CO[C@](C)(F)[C@@](C)(Br)PC → C=C(F)C(C)(Br)PC.CO: 323 ± 3, 108 ± 3
- CCSOC → C1CS1.CO: 342 ± 9, 30 ± 2